Loss of carbon monoxide, calculated (gas phase, electronic energies; products apart; closed-shell steps only; from a machine-learned potential)

(reaction energy; kcal/mol)
C[C@@H](O)[C@@H]1OC1=C=O>>CC(O)C=C=O.[C-]#[O+]  -43.5 ± 0.3
CSC(=O)C(=O)C(=O)P>>CSC(=O)C(=O)P.[C-]#[O+]  -4.4 ± 0.6
CC12CB1/C2=[O+]/[BH-]1CSC1=O>>CC12CB1/C2=[O+]/[BH-]1CS1.[C-]#[O+]  7.2 ± 0.8
CC(=O)[SiH]1CCCN1C>>CN1CCC[SiH]1C.[C-]#[O+]  -4.2 ± 0.6
CON/C(=N\C=O)C1=NC1>>CONC(=N)C1=NC1.[C-]#[O+]  2.7 ± 0.7
O=C(F)C1(CS)COC1>>FC1(CS)COC1.[C-]#[O+]  15.7 ± 0.6